C=C(C)CN=C=O with 6 partners: lowest computed barriers found (gas phase, electronic energies; relative to separate molecules; closed-shell steps only; machine-learned potential, ±0.7 kcal/mol)

dimethylborane: CB(C)CC(C)CN=C=O, barrier 2.8 kcal/mol, ΔE -32.7 kcal/mol
pyridine: C[C@]1(CN=C=O)C[C@H]2C=C[C@@H]1C=N2, barrier 31.6 kcal/mol, ΔE -5.3 kcal/mol
hydroxylamine: C=C(C)CNC(=O)ON, barrier 32.9 kcal/mol, ΔE -24.4 kcal/mol
silane: C=C(C)C/N=C/O[SiH3], barrier 37.8 kcal/mol, ΔE -30.4 kcal/mol
phosphine: CC(C)(P)CN=C=O, barrier 46.5 kcal/mol, ΔE -24.8 kcal/mol
trimethylamine: C=C(C)C/N=C(/O)CN(C)C, barrier 82.5 kcal/mol, ΔE -4.4 kcal/mol